Computed reactions, easiest found (electronic energies, gas phase; products apart; machine-learned potential)

From CC[C@]1(Cl)C=C[C@]1(C)N

| product | barrier (kJ/mol) | reaction energy (kJ/mol) |
|---|---|---|
| CC/C(Cl)=C\C=C(/C)N | 101 ± 3 | -58 ± 3 |
| C/C=C1\C=CC1(C)N.Cl | 195 ± 3 | +80 ± 3 |
| C=C.CC1(N)CC=C1Cl | 272 ± 3 | +116 ± 3 |
| C=CC(Cl)(CC)C(C)=N | 300 ± 9 | -41 ± 3 |